Calculated barriers (gas phase, no zero-point energy; relative to separate molecules; closed-shell steps only)

reactant: O=[C:4]=N[C@@:3]1(CO)[SiH2]C[C@H:2]1[CH3:1]
product: O=[CH:4]/N=[C:3](/CO)[SiH2]C[CH:2]=[CH2:1]
bonds: broken C1–H5, C2–C3; formed C4–H5
barrier: 238 ± 3 kJ/mol

reactant: C[C@@H]1C[SiH2:1][C@:2]1(C[OH:3])N=[C:4]=O
product: CC(C[SiH3:1])[C:2]1=N[C:4](=O)[O:3]C1
bonds: broken Si1–C2, O3–H5; formed Si1–H5, O3–C4
barrier: 261 ± 3 kJ/mol

reactant: C[C@@H:1]1[CH2:2][SiH2][C@:3]1(CO)N=[C:4]=O
product: C/[CH:1]=[CH:2]/[SiH2]/[C:3](CO)=N\[CH:4]=O
bonds: broken C1–C3, C2–H5; formed C4–H5
barrier: 317 ± 3 kJ/mol

reactant: CC1=C2O[C@@H](C)[C@@:2]1(C)[NH:1]2
product: CC1=[C:2](C)C(C)OC1=[NH:1]
bonds: broken N1–C2
barrier: 28 ± 9 kJ/mol

reactant: C[C@]12NC(=[C:1]1C)[O:3][C@H:2]2C
product: C[C@]12NC(=[O:3])[C@@:1]1(C)[C@H:2]2C
bonds: broken C2–O3; formed C1–C2
barrier: 70 ± 9 kJ/mol

reactant: CC(C)(C(=S)Cl)C(=[NH:1])[OH:2]
product: CC(C)(C(=S)Cl)C([NH2:1])=[O:2]
bonds: broken O2–H3; formed N1–H3
barrier: 141 ± 3 kJ/mol

reactant: C[C:1](C)(C(Cl)=[S:4])[C:2](=N)[OH:3]
product: C[C:1](C)=C(Cl)[SH:4].N=[C:2]=[O:3]
bonds: broken C1–C2, O3–H5; formed S4–H5
barrier: 167 ± 3 kJ/mol

reactant: CC(C)(C(=N)[OH:1])[C:2](Cl)=[S:3]
product: CC1(C)C(=N)[O:1][C:2]1(Cl)[SH:3]
bonds: broken O1–H4; formed O1–C2, S3–H4
barrier: 225 ± 3 kJ/mol

reactant: CC(C)(C(=S)Cl)[C:1](=[NH:2])[OH:3]
product: CC(C)(C(=S)Cl)[C:1]#[N:2].[OH2:3]
bonds: broken C1–O3, N2–H4; formed O3–H4
barrier: 263 ± 3 kJ/mol

reactant: F[n:1]1[o:2]cc[s:3][o:4]1
product: C(C=[S:3])=[O:2].F[N:1]=[O:4]
bonds: broken N1–O2, S3–O4
barrier: 4 ± 2 kJ/mol

reactant: CC[C@@H](C=N)[C@@H:2]([CH2:1]CC)[F:3]
product: CCC(C=N)/[CH:2]=[CH:1]\CC.[FH:3]
bonds: broken C1–H4, C2–F3; formed F3–H4
barrier: 258 ± 3 kJ/mol

reactant: CCC[C@@H](F)[C@H:1](C=[NH:2])[CH2:3][CH3:4]
product: CCCC(F)/[CH:1]=C/[NH2:2].[CH2:3]=[CH2:4]
bonds: broken C1–C3, C4–H5; formed N2–H5
barrier: 265 ± 3 kJ/mol

reactant: CC[CH2:1][C@@H:2](F)[C@H:3](C=[NH:4])CC
product: CC/[CH:1]=[CH:2]/F.CC/[CH:3]=C/[NH2:4]
bonds: broken C1–H5, C2–C3; formed N4–H5
barrier: 272 ± 3 kJ/mol

reactant: CCC[C@@H:1](F)[C@@H:2](CC)[CH:3]=N
product: CCC/[C:1](F)=[CH:2]\CC.N=[CH2:3]
bonds: broken C1–H4, C2–C3; formed C3–H4
barrier: 352 ± 9 kJ/mol

reactant: C[CH:1]1[CH2:2]C2=C(CCC2)C[O:3]1
product: C/[CH:1]=[CH:2]/C1=C(C[OH:3])CCC1
bonds: broken C1–O3, C2–H4; formed O3–H4
barrier: 314 ± 2 kJ/mol

reactant: C[CH:1]1[CH2:2]C2=C(CCC2)C[O:3]1
product: C/[CH:1]=[CH:2]\C1=C(C[OH:3])CCC1
bonds: broken C1–O3, C2–H4; formed O3–H4
barrier: 328 ± 2 kJ/mol

reactant: C=C=N[C@@H:1]1C(N)=N[C@H:2]1CO
product: C=C=N/[CH:1]=C(N)/N=[CH:2]/CO
bonds: broken C1–C2
barrier: 125 ± 3 kJ/mol

reactant: NC1=[N:4][C@@H](CO)[C@@H:3]1[N:2]=C=[CH2:1]
product: NC1=[CH:3]C(CO)[N:4]1[CH2:1]C#[N:2]
bonds: broken N2–C3; formed C1–N4
barrier: 154 ± 3 kJ/mol

reactant: OC[C@@H]1N=C([NH2:3])[C@H]1N=[C:2]=[CH2:1]
product: OC[C@@H]1N=C2[C@H]1N=[C:2]([CH3:1])[NH:3]2
bonds: broken N3–H4; formed C1–H4, C2–N3
barrier: 194 ± 3 kJ/mol

reactant: C=C=N[C@@H:1]1C(N)=N[C@H:2]1CO
product: C=C=N/[CH:1]=C(N)\N=[CH:2]/CO
bonds: broken C1–C2
barrier: 195 ± 3 kJ/mol

reactant: C[NH:1][CH:2]1N=C(Br)CC[NH:3]1
product: C/[N:1]=[CH:2]/N=C(/Br)CC[NH2:3]
bonds: broken N1–H4, C2–N3; formed N3–H4
barrier: 249 ± 3 kJ/mol

reactant: CN[CH:1]1N=C(Br)[CH2:2]C[NH:3]1
product: CN/[CH:1]=N/C(Br)=[CH:2]\C[NH2:3]
bonds: broken C1–N3, C2–H4; formed N3–H4
barrier: 273 ± 3 kJ/mol

reactant: C1NOC1=[C:2]=[CH2:1].ON=[C:4]=CN=[O:3]
product: O/N=[C:4]1/C=N[O:3][CH2:1]/[C:2]1=C1\CNO1
bonds: formed C1–O3, C2–C4
barrier: 29 ± 4 kJ/mol

reactant: C1=C[CH:4]=[N:3]OC1.CC(Br)/[CH:1]=C/[OH:2]
product: C[C@H](Br)[C@H:1](C=[O:2])[C@@H:4]1C=CCO[NH:3]1
bonds: broken O2–H5; formed C1–C4, H5–N3
barrier: 78 ± 4 kJ/mol

reactant: C1=[CH:3]CO[N:4]=C1.CC(Br)/[CH:1]=[CH:2]/O
product: C[C@H](Br)[C@@H:1]1[C@@H:2](O)[C@H:3]2C=C[N:4]1OC2
bonds: formed C1–N4, C2–C3
barrier: 153 ± 4 kJ/mol

reactant: C1=C[CH:4]=[N:3]OC1.CC(Br)/[CH:1]=C/[OH:2]
product: C[C@H](Br)[C@H:1](C=[O:2])[N:3]1OCC=C[CH2:4]1
bonds: broken O2–H5; formed C1–N3, H5–C4
barrier: 172 ± 4 kJ/mol

reactant: CC[C:1](CC(C)=O)([NH2:2])[OH:3]
product: CC[C:1](CC(C)=O)=[O:3].[NH3:2]
bonds: broken C1–N2, O3–H4; formed N2–H4
barrier: 162 ± 3 kJ/mol

reactant: CC[C:1](CC(C)=O)([NH2:2])[OH:3]
product: CC[C:1](CC(C)=O)=[NH:2].[OH2:3]
bonds: broken C1–O3, N2–H4; formed O3–H4
barrier: 229 ± 3 kJ/mol

reactant: CC[C:1](N)([OH:2])[CH2:3]C(C)=O
product: CC/[C:1](N)=[CH:3]\C(C)=O.[OH2:2]
bonds: broken C1–O2, C3–H4; formed O2–H4
barrier: 252 ± 3 kJ/mol

reactant: CCC(N)(O)CC([CH3:1])=[O:2]
product: CCC(N)(O)CC(=[CH2:1])[OH:2]
bonds: broken C1–H3; formed O2–H3
barrier: 306 ± 3 kJ/mol

reactant: CC(=O)C[C:2](N)([CH2:1]C)[OH:3]
product: CC(=O)C[C:2](N)=[O:3].C[CH3:1]
bonds: broken C1–C2, O3–H4; formed C1–H4
barrier: 346 ± 3 kJ/mol

reactant: C[C:3](P(O)O)=[O:4].F/[C:2](CS)=N\[CH3:1]
product: C[C@@H:3](P(O)O)[O:4][C@@:2](F)(CS)N=[CH2:1]
bonds: broken C1–H5; formed C2–O4, H5–C3
barrier: 156 ± 4 kJ/mol

reactant: C/N=C(\F)C[SH:1].C[C:2](P(O)O)=[O:3]
product: C/N=C(\F)C[S:1][C:2](C)(P(O)O)[OH:3]
bonds: broken S1–H4; formed S1–C2, H4–O3
barrier: 165 ± 4 kJ/mol